Easiest reactions found, calculated (gas phase, electronic energies; products apart)

reaction, barrier, reaction energy (kcal/mol)
C=C=C1CCOC=C1S>>C=CC1=C([S-])C=[O+]CC1,30.3 ± 0.6,6.8 ± 2.1
C=C=C1CCOC=C1S>>CC#CCCOC=C=S,53.2 ± 0.7,32.1 ± 0.6
C=C=C1CCOC=C1S>>C=C=C1CCOCC1=S,61.2 ± 0.7,4.8 ± 0.7
CCOC(N)(F)C=O>>CCOC(=N)C=O.F,37.5 ± 0.6,7.8 ± 0.6
CCOC(N)(F)C=O>>CCO.N=C(F)C=O,59.6 ± 0.6,20.5 ± 0.6
CCOC(N)(F)C=O>>CCO[C@@]1(F)N[C@@H]1O,60.3 ± 0.6,23.8 ± 0.6
CCOC(N)(F)C=O>>CC=O.N/C(F)=C\O,60.3 ± 0.6,21.9 ± 0.6
CCOC(N)(F)C=O>>CC[NH2+]C([O-])(F)C=O,64.1 ± 0.6,7.6 ± 0.6
CCOC(N)(F)C=O>>CCF.NC(=O)C=O,66.0 ± 0.6,-2.3 ± 0.6
CCOC(N)(F)C=O>>C=C.NC(O)(F)C=O,66.4 ± 0.6,15.9 ± 0.6